Calculated barriers (electronic energies, gas phase; relative to separate molecules; from a machine-learned potential, ±0.8 kcal/mol)

**C#CC(P)OC.O=C=C1CC=N1**
- CO[C@@H](P)C1=C[C@H]2CC(=N2)C1=O: activation energy 25 kcal/mol  ([4+2] cycloaddition)
- COC(P)=C=CC(=O)C1CC=N1: activation energy 39 kcal/mol  (addition)
- COC(P)C#CC(=O)C1=NCC1: activation energy 46 kcal/mol  (addition)